[1,3] shift of a group: 6 computed examples (gas phase, electronic energies; closed-shell steps only; machine-learned potential)

barrier, reaction energy in kcal/mol
CS(=O)/C=C\C1CC1>>CS(=O)C1C=CCC1  61.3 ± 2.1  -26.1 ± 0.6
C[Si](C)(C)/C=C/C1CC1>>C[Si](C)(C)C1C=CCC1  50.4 ± 2.1  -22.0 ± 0.6
CNOC(=O)SC>>CNOC(=S)OC  71.8 ± 0.5  +21.1 ± 0.5
CNC=C=C(C)CO>>C/C(C=N)=C(/C)CO  77.5 ± 0.6  -20.6 ± 0.6
FC#CC1(Cl)OCO1>>FC(Cl)=C=C1OCO1  32.0 ± 0.6  -16.1 ± 0.6
CS/C(=C/CO)C1CC1>>CSC1=CCCC1CO  57.8 ± 2.1  -29.5 ± 0.6